Reactions found by calculation (electronic energies, gas phase; relative to the pair in contact; products in contact; closed-shell steps only; machine-learned potential, ±0.6 kcal/mol)

F/C(=[CH:1]\[CH2:3]C=[CH2:4])[O-:2].[FH:5] → FC(=[CH2:1])[O:2][CH2:4]C=[CH2:3].[F-:5] (exchange): broken C1–C3, H6–F5; formed C1–H6, O2–C4; barrier 64 kcal/mol, energy change 34 kcal/mol

O=[CH2:3].O[P+](O)(O)OC[C:1]#[CH:2] → O=[CH:3][C:1](CO[P+](O)(O)O)=[CH2:2] (addition): broken C3–H4; formed C1–C3, C2–H4; barrier 31 kcal/mol, energy change -44 kcal/mol